Easiest reactions found, calculated (electronic energies, gas phase; reactants and products apart; closed-shell steps only)

{
  "reactant": "F[C@H]1N=N[C@@H]2C[C@H]12",
  "reactions_kcal_mol": [
    {
      "product": "FC1=NN=CCC1",
      "barrier": 54.4,
      "reaction_energy": -16.2,
      "error": 0.5
    },
    {
      "product": "FC1=CCC=NN1",
      "barrier": 54.6,
      "reaction_energy": -15.5,
      "error": 0.5
    },
    {
      "product": "FC1C=CC=NN1",
      "barrier": 69.6,
      "reaction_energy": -22.1,
      "error": 0.6
    }
  ]
}

{
  "reactant": "C/N=C1\\OCC[C@H](C)[C@H]1C",
  "reactions_kcal_mol": [
    {
      "product": "C=C[C@H](C)[C@@H](C)C(=O)NC",
      "barrier": 64.0,
      "reaction_energy": -5.3,
      "error": 0.7
    },
    {
      "product": "CN=C=C(C)C(C)CCO",
      "barrier": 74.7,
      "reaction_energy": 29.0,
      "error": 0.7
    },
    {
      "product": "C=C[C@H](C)[C@@H](C)/C(O)=N/C",
      "barrier": 79.2,
      "reaction_energy": 10.1,
      "error": 0.7
    },
    {
      "product": "C/N=C/[C@H](C)[C@@H](C)CC=O",
      "barrier": 79.4,
      "reaction_energy": 10.9,
      "error": 0.7
    }
  ]
}

{
  "reactant": "C=C(Cl)N(C)CNS",
  "reactions_kcal_mol": [
    {
      "product": "CN1CNSC1(C)Cl",
      "barrier": 32.4,
      "reaction_energy": -18.7,
      "error": 0.6
    },
    {
      "product": "C=C(Cl)NC.C=NS",
      "barrier": 56.9,
      "reaction_energy": 18.4,
      "error": 0.6
    }
  ]
}

{
  "reactant": "C=C/C(C=O)=N/C1CC1",
  "reactions_kcal_mol": [
    {
      "product": "C=C/C(=C/O)N=C1CC1",
      "barrier": 40.7,
      "reaction_energy": 11.9,
      "error": 0.6,
      "type": "[1,5] hydrogen shift"
    },
    {
      "product": "C=CC(=C=O)/N=C/CC",
      "barrier": 58.0,
      "reaction_energy": -8.9,
      "error": 0.6
    },
    {
      "product": "C=C/C(=C/[O-])[NH+]=C1CC1",
      "barrier": 72.2,
      "reaction_energy": 20.1,
      "error": 0.6,
      "type": "[1,2] hydrogen shift"
    }
  ]
}

{
  "reactant": "C[C@H](N)[C@@H](O)C(=O)O",
  "reactions_kcal_mol": [
    {
      "product": "CC(N)C=O.O.[C-]#[O+]",
      "barrier": 60.0,
      "reaction_energy": 30.3,
      "error": 0.6
    }
  ]
}

{
  "reactant": "CC=C=C(Cl)C(C)=O",
  "reactions_kcal_mol": [
    {
      "product": "CC#C/C(Cl)=C(/C)O",
      "barrier": 44.4,
      "reaction_energy": 4.5,
      "error": 0.6,
      "type": "[1,5] hydrogen shift"
    },
    {
      "product": "C/C(O)=C(\\Cl)C1=CC1",
      "barrier": 62.0,
      "reaction_energy": 25.2,
      "error": 0.6
    },
    {
      "product": "C=C(O)C(Cl)=C=CC",
      "barrier": 69.6,
      "reaction_energy": 11.1,
      "error": 0.6,
      "type": "[1,3] hydrogen shift"
    },
    {
      "product": "C=C=O.CCC#CCl",
      "barrier": 76.4,
      "reaction_energy": 36.0,
      "error": 0.6,
      "type": "loss of ketene"
    }
  ]
}

{
  "reactant": "C=CC(=O)CO.CN=C=C1CS1",
  "reactions_kcal_mol": [
    {
      "product": "C=N/C(=C1/CS1)C(C)C(=O)CO",
      "barrier": 32.7,
      "reaction_energy": -37.5,
      "error": 0.9,
      "type": "addition"
    },
    {
      "product": "C=CC(O)(CO)/C(N=C)=C1/CS1",
      "barrier": 38.0,
      "reaction_energy": -21.3,
      "error": 0.8,
      "type": "addition"
    }
  ]
}

{
  "reactant": "COC(F)C(C)(C)O",
  "reactions_kcal_mol": [
    {
      "product": "C=C(C)C(F)OC.O",
      "barrier": 73.5,
      "reaction_energy": 18.8,
      "error": 0.6,
      "type": "loss of water"
    },
    {
      "product": "CC(=O)C(C)F.CO",
      "barrier": 82.3,
      "reaction_energy": 13.9,
      "error": 0.6,
      "type": "loss of methanol"
    },
    {
      "product": "C.COC(F)C(C)=O",
      "barrier": 91.3,
      "reaction_energy": 14.5,
      "error": 0.6,
      "type": "loss of methane"
    },
    {
      "product": "C.CC(C)(O)C(=O)F",
      "barrier": 103.2,
      "reaction_energy": -7.4,
      "error": 0.6,
      "type": "loss of methane"
    }
  ]
}

{
  "reactant": "CC(P)=C1CC1.NCOC1C=C1",
  "reactions_kcal_mol": [
    {
      "product": "CC(=P)C1([C@H]2C[C@@H]2OCN)CC1",
      "barrier": 19.2,
      "reaction_energy": -57.6,
      "error": 0.8,
      "type": "addition"
    }
  ]
}

{
  "reactant": "CCS[C@H]1C[C@](O)([SiH3])O1",
  "reactions_kcal_mol": [
    {
      "product": "CCSC(O)CC(=O)[SiH3]",
      "barrier": 40.3,
      "reaction_energy": -11.2,
      "error": 0.6
    }
  ]
}

{
  "reactant": "CC/C=C\\CCl.CC1=C(N)OC1",
  "reactions_kcal_mol": [
    {
      "product": "C/C=C/[C@H](CCl)[C@]1(N)OC[C@H]1C",
      "barrier": 40.6,
      "reaction_energy": -29.1,
      "error": 0.9,
      "type": "addition"
    }
  ]
}

{
  "reactant": "O=C1C=CC(Br)CC1",
  "reactions_kcal_mol": [
    {
      "product": "O=C1CCC=CC1Br",
      "barrier": 48.5,
      "reaction_energy": 4.4,
      "error": 2.1,
      "type": "[1,3] shift of a group"
    },
    {
      "product": "Br.O=C1C=CC=CC1",
      "barrier": 50.6,
      "reaction_energy": 17.3,
      "error": 2.1,
      "type": "loss of hydrogen bromide"
    },
    {
      "product": "OC1=CCC(Br)C=C1",
      "barrier": 69.8,
      "reaction_energy": 10.8,
      "error": 0.6,
      "type": "[1,3] hydrogen shift"
    },
    {
      "product": "OC1=C=CC(Br)CC1",
      "barrier": 71.7,
      "reaction_energy": 50.6,
      "error": 0.6,
      "type": "[1,3] hydrogen shift"
    },
    {
      "product": "C=CC(Br)CC=C=O",
      "barrier": 84.2,
      "reaction_energy": 29.3,
      "error": 2.1
    },
    {
      "product": "OC1=CC=C(Br)CC1",
      "barrier": 87.6,
      "reaction_energy": 10.7,
      "error": 0.6,
      "type": "[1,5] hydrogen shift"
    },
    {
      "product": "Br[C@H]1CCC2=C[C@@H]1O2",
      "barrier": 90.5,
      "reaction_energy": 71.7,
      "error": 0.6,
      "type": "ring closure (ring of 4)"
    }
  ]
}